Loss of propene, calculated reaction energy and barrier (gas phase, no zero-point energy; products apart; closed-shell steps only; machine-learned potential, ±0.6 kcal/mol)

reaction energy, barrier in kcal/mol
C=CCC(N)=S>>C=CC.N=C=S  +16.2  54.7
C=CCC(C)CCS>>C/C=C/CS.C=CC  +21.3  59.9
CC(C)CC(N)=S>>C=C(N)S.C=CC  +42.1  61.5
CCCN(Cl)C(=O)C(C)C>>C=CC.CC(C)/C(O)=N\Cl  +25.7  56.7
C=CCC(C)CCS>>C=CC.C=CCCS  +23.6  59.9
CCCN(Cl)C(=O)C(C)C>>C=CC.CC(C)C(=O)NCl  +21.8  77.9
C=CCC(C)CCS>>C/C=C\CS.C=CC  +22.6  60.2